Isomers by computed energy, kJ/mol (gas phase, electronic energies; best shapes found; machine-learned potential, ±3 kJ/mol)

isomer,energy
F[C@H]1CC[C@H]([SiH3])CC1,0
FC[C@@H]1CC[C@@H]([SiH3])C1,35
CCC(F)C/C=C\[SiH3],84

---

isomer,energy
C=C(SC)N(CC)CC,0
[CH2-]/[N+](CC)=C(\CC)SC,106
[CH-]=C(SC)[NH+](CC)CC,233

---

isomer,energy
CN(C)SC1(F)C=CCC1,0
CC/C=C(\C(F)=S)N(C)C,21
CCC=C=C(F)SN(C)C,135

---

isomer,energy
CCC(=O)[BH-]([SiH3])C=[NH2+],0
CC([BH2-]C=[NH2+])C(=O)[SiH3],56
CC[C@@]1([SiH3])B[C@H](N)O1,104